[R]C1=CCC1 with formic acid (addition): calculated barriers against R (gas phase, no zero-point energy; relative to separate molecules; lowest routes found; machine-learned potential, ±0.5 kcal/mol)

R = tert-butyl: CC(C)(C)C1=CCC1.O=CO → CC(C)(C)C1(C(O)O)C=CC1

barrier, kcal/mol
C=CCC1=CCC1.O=CO → C=CCC1(C(O)O)C=CC1: 43
C1=CCC1.O=CO → OC(O)C1C=CC1: 43
CCC1=CCC1.O=CO → CCC1(C(O)O)C=CC1: 44
N#CCC1=CCC1.O=CO → N#CCC1(C(O)O)C=CC1: 44
FC(F)(F)C1=CCC1.O=CO → OC(O)C1(C(F)(F)F)C=CC1: 44
C=CC1=CCC1.O=CO → C=CC1(C(O)O)C=CC1: 45
CC(=O)C1=CCC1.O=CO → CC(=O)C1(C(O)O)C=CC1: 45
CC(C)(C)C1=CCC1.O=CO → CC(C)(C)C1(C(O)O)C=CC1: 46
ClC1=CCC1.O=CO → OC(O)C1(Cl)C=CC1: 47
BrC1=CCC1.O=CO → OC(O)C1(Br)C=CC1: 47
C1=C(c2cccs2)CC1.O=CO → OC(O)C1(c2cccs2)C=CC1: 48
COCC1=CCC1.O=CO → COCC1(C(O)O)C=CC1: 49